Reactions found by calculation (electronic energies, gas phase; products apart; closed-shell steps only; from a machine-learned potential)

reactant: C[C@@:1](N)(C#N)[C@H:2]1[CH2:3][O:4]1
product: C[C:1](N)(C#N)[CH2:3][CH:2]=[O:4]
bonds: broken C1–C2, C3–O4; formed C1–C3
barrier: 2.63 ± 0.09 eV
reaction energy: -0.88 ± 0.02 eV

reactant: C[C@@](N)(C#N)[C@H:1]1[CH2:2][O:3]1
product: CC(N)(C#N)[C:1]([CH3:2])=[O:3]
bonds: broken C1–H4, C2–O3; formed C2–H4
barrier: 2.68 ± 0.09 eV
reaction energy: -1.13 ± 0.02 eV

reactant: C[C@@:1](N)(C#[N:2])[C@H:3]1[CH2:4][O:5]1
product: C[C:1](N)=C=[N:2][CH2:4][CH:3]=[O:5]
bonds: broken C1–C3, C4–O5; formed N2–C4
barrier: 2.83 ± 0.02 eV
reaction energy: 0.57 ± 0.02 eV

reactant: N#C[C@:2]([C@@H]1CO1)([CH3:1])[NH2:3]
product: N#C[C:2](C1CO1)=[CH2:1].[NH3:3]
bonds: broken C1–H4, C2–N3; formed N3–H4
barrier: 3.28 ± 0.02 eV
reaction energy: 0.72 ± 0.02 eV

* * *

reactant: CC[C:1](N)(C#[N:2])[SiH3:3]
product: CC[C:1](N)=C=[N:2][SiH3:3]
bonds: broken C1–Si3; formed N2–Si3
barrier: 2.30 ± 0.02 eV
reaction energy: 0.53 ± 0.02 eV

reactant: CCC(C#N)([NH2:1])[SiH3:2]
product: CCC(C#N)([NH3+:1])[SiH2-:2]
bonds: broken Si2–H3; formed N1–H3
barrier: 2.38 ± 0.02 eV
reaction energy: 1.99 ± 0.02 eV

reactant: N[C:1]([SiH3])(C#[N:2])[CH2:3][CH3:4]
product: N[C:1]([SiH3])=C=[NH:2].[CH2:3]=[CH2:4]
bonds: broken C1–C3, C4–H5; formed N2–H5
barrier: 2.93 ± 0.02 eV
reaction energy: 2.18 ± 0.02 eV

reactant: C[CH2:4][C:1](N)([SiH3])[C:2]#[N:3]
product: C/[CH:4]=[C:1](/N)[SiH3].[C-:2]#[NH+:3]
bonds: broken C1–C2, C4–H5; formed N3–H5
barrier: 4.19 ± 0.09 eV
reaction energy: 1.73 ± 0.02 eV

* * *

reactant: C=C/[C:3](C)=C\C=[CH:2]/[BH2:1]
product: C=C[C:3]1(C)C=C[CH2:2][BH:1]1
bonds: broken B1–H4; formed B1–C3, C2–H4
barrier: 0.93 ± 0.03 eV
reaction energy: -0.58 ± 0.03 eV

* * *

reactant: C[C@@H]([C@H](C)[CH:2]=[C:3]=CO)[PH2:1]
product: C[C@H]1[C@H](C)[C@H:2](/[CH:3]=C\O)[PH:1]1
bonds: broken P1–H4; formed P1–C2, C3–H4
barrier: 1.57 ± 0.09 eV
reaction energy: -0.88 ± 0.03 eV

reactant: C[C@H](P)[C@H](C)C=[C:1]=C[OH:2]
product: C[C@H](P)[C@H](C)/C=[CH:1]/C=[O:2]
bonds: broken O2–H3; formed C1–H3
barrier: 2.13 ± 0.03 eV
reaction energy: -1.05 ± 0.03 eV

reactant: C[C@H](P)[C@H:1]([CH3:2])[CH:3]=C=[CH:4]O
product: CC(P)[CH:1]=[CH2:2].O[CH2:4]C#[CH:3]
bonds: broken C1–C3, C2–H5; formed C4–H5
barrier: 2.75 ± 0.03 eV
reaction energy: 1.28 ± 0.03 eV